Computed reactions, easiest found (gas phase, electronic energies; relative to separate molecules; closed-shell steps only; machine-learned potential, ±1 kcal/mol)

**Cn1ccn(F)c1=N.N#CCC#CN**

| product | barrier (kcal/mol) | reaction energy (kcal/mol) |
|---|---|---|
| Cn1ccn(F)/c1=N\C(=N)CC#CN | 56.9 | -8.6 |